Isomers, calculated energies in kcal/mol (gas phase, no zero-point energy; best shapes found)

N/C=C1/C(=O)N[C@H]2CO[C@@H]1S2 < N=CC1=CSC(CO)NC1=O < N/C=C1/C(O)=N[C@H]2CO[C@@H]1S2 < COC1SC=NC(=O)/C1=C/N
0.0, 5.4 ± 0.8, 8.0 ± 0.8, 17.9 ± 0.8

C/C=N/C#CNCC < C=CNC#CNCC < C/C=N\[C]/C=N\CC < C/C=N\[C]/C=N/CC < CCNC1=C=NC1C
0.0, 5.2 ± 0.6, 5.9 ± 0.6, 6.4 ± 0.6, 31.1 ± 0.6

S=C/C=C\Cc1ccncc1 < C(/Cc1ccncc1)=C1\CS1 < SC=C=CCc1ccncc1 < SC=C=C[C@H]1[C@@H]2C=CN=C[C@H]12
0.0, 7.5 ± 0.8, 16.1 ± 0.8, 50.5 ± 0.8

C/C(O)=C/C(O)=S < CC(=O)CC(=O)S < CC(=O)/C=C(/O)S < C=C(O)/C=C(/O)S
0.0, 3.1 ± 0.5, 12.4 ± 0.5, 29.2 ± 0.5

CCC[C@H]1[SiH2]OC[C@@H]1O < CCCC(C=O)[SiH2]OC < CCCC[SiH2]OCC=O < CCC[C@@H]([SiH]=O)[C@H](C)O < CCC[C@@H]([SiH3])[C@@H](O)C=O
0.0, 4.9 ± 0.6, 6.9 ± 0.6, 12.9 ± 0.6, 33.4 ± 0.6

C=C/C=C/CN < C=C=CCCN < C=C1[CH-]CC[NH2+]1
0.0, 14.4 ± 0.4, 42.1 ± 0.4

CC1=CCS1 < C=CC1CS1 < C=CC(=C)S < C=C=CCS
0.0, 1.0 ± 0.4, 1.1 ± 0.4, 16.1 ± 0.4

C/N=C1\SCC(=N)C1(C)S < C=C1NN(C)C(=S)C1(C)S < C=NC(=S)C(C)(S)C(C)=N < C=C1NN(C)[C@]2(S)S[C@]12C < C=C1N[NH+](C)C2([S-])SC12C
0.0, 19.5 ± 0.7, 19.7 ± 0.7, 33.4 ± 0.7, 50.0 ± 0.7

C=NC(BSc1ccco1)N=C < C=NC1N=C[BH-]1[SH+]c1ccco1 < C=NC12N=C[BH-]1[SH+]C21C=CCO1 < C=NC1N=C[BH-]1[S+]1C2C=COC21 < C=NC1N=C[BH-]1[S+]=C=C/C=C\O
0.0, 32.0 ± 0.8, 35.8 ± 0.8, 42.0 ± 0.8, 60.2 ± 0.9

O/N=C1/C/C(=N\S)C=NP1O < O/N=C1/CC(N[S-])=CN=P1=[OH+] < O=NC1C/C(=N\S)C=NP1O
0.0, 3.1 ± 0.8, 13.7 ± 0.8